Dissociation, calculated (gas phase, electronic energies; closed-shell steps only; from a machine-learned potential)

(barrier; kcal/mol)
- CSCOC=O → C=[O+]C=O.C[S-]: 75.4 ± 2.0
- O=C(Cl)/N=N/CS → C=[N+]=NC(=O)Cl.[SH-]: 57.9 ± 2.1
- CC(CN)C(N)(N)Cl → CC(CN)C(N)=[NH2+].[Cl-]: 5.2 ± 0.6
- CC(O)(Br)C=C(N)N → C/C(O)=C\C(N)=[NH2+].[Br-]: 4.0 ± 0.6